Easiest reactions found, calculated (electronic energies, gas phase; ±0.016 eV)

Start: CO[C@]12CC[C@H](C)[C@H]1O2
- CO[C@]1(C=O)CC[C@@H]1C: reaction energy 0.23 eV, barrier 2.37 eV
- COC1=CC[C@H](C)[C@H]1O: reaction energy -0.40 eV, barrier 2.39 eV
- CO[C@H]1CC[C@H](C)C1=O: reaction energy -0.73 eV, barrier 2.47 eV
- C=[O+][C-]1CC[C@H](C)[C@H]1O: reaction energy 1.82 eV, barrier 2.52 eV
- COC1(O)C=C(C)CC1: reaction energy -0.63 eV, barrier 2.63 eV
- CO[C@H]1C(=O)CC[C@@H]1C: reaction energy -0.76 eV, barrier 2.76 eV